Easiest reactions found, calculated (gas phase, electronic energies; reactants and products apart; closed-shell steps only)

{"reactant": "C=C/C=C(\\C=O)CF", "reactions_kcal_mol": [{"product": "FCC1=COCC=C1", "reaction_energy": -2.6, "barrier": 22.1, "error": 0.6, "type": "ring closure (ring of 6)"}, {"product": "C/C=C\\C(=C=O)CF", "reaction_energy": 0.8, "barrier": 33.0, "error": 0.6, "type": "[1,5] hydrogen shift"}, {"product": "C=C=C/C(=C\\O)CF", "reaction_energy": 17.3, "barrier": 40.8, "error": 0.6, "type": "[1,5] hydrogen shift"}, {"product": "O=CC1(CF)C=CC1", "reaction_energy": 10.8, "barrier": 44.0, "error": 0.6, "type": "ring closure (ring of 4)"}, {"product": "O=C1CC=CC1CF", "reaction_energy": -19.2, "barrier": 46.9, "error": 0.6}, {"product": "FC[C@]12C=CC[C@H]1O2", "reaction_energy": 6.4, "barrier": 47.5, "error": 0.6}, {"product": "FCC1=CO[C@H]2C[C@@H]12", "reaction_energy": 9.0, "barrier": 57.1, "error": 2.1}]}

* * *

{"reactant": "CC(=O)NC=S.CSC(C)[SiH3]", "reactions_kcal_mol": [{"product": "CSC(C)[SiH2][SH+][CH-]NC(C)=O", "reaction_energy": 30.7, "barrier": 57.5, "error": 2.1, "type": "addition"}, {"product": "CSC(C)[SiH2]N(C=S)C(C)=O.[H][H]", "reaction_energy": -5.8, "barrier": 63.7, "error": 0.8}, {"product": "CSC([SiH3])CC(C)=O.NC=S", "reaction_energy": 6.2, "barrier": 82.8, "error": 0.8}]}